Calculated reactions, lowest barriers found (gas phase, no zero-point energy; reactants and products apart; from a machine-learned potential)

**CC(C)(F)OC(=O)C=N**
→ C=C(C)F.N=CC(=O)O: barrier 2.07 ± 0.03 eV, energy change +0.88 ± 0.03 eV
→ C=C(C)OC(=O)C=N.F: barrier 2.78 ± 0.03 eV, energy change +0.89 ± 0.03 eV
→ CC(C)(F)OC(O)=C=N: barrier 3.50 ± 0.03 eV, energy change +1.74 ± 0.03 eV

**CC(=O)CC#N.N/C=C\C#CO**
→ CC(O)(CC#N)N/C=C\C#CO: barrier 1.09 ± 0.04 eV, energy change -0.46 ± 0.04 eV
→ CC(=O)C(C#N)C(/C=C\N)=C/O: barrier 1.56 ± 0.10 eV, energy change -2.10 ± 0.04 eV

**NC(O)CC(=O)S**
→ NC(O)CC(O)=S: barrier 1.49 ± 0.02 eV, energy change +0.21 ± 0.02 eV
→ C=C(O)S.NC=O: barrier 1.62 ± 0.02 eV, energy change +0.90 ± 0.02 eV
→ N.O=CCC(=O)S: barrier 1.79 ± 0.02 eV, energy change +0.65 ± 0.02 eV
→ N=CCC(=O)S.O: barrier 2.63 ± 0.02 eV, energy change +0.72 ± 0.02 eV
→ N[C@H]1C[C@](O)(S)O1: barrier 2.68 ± 0.02 eV, energy change +0.89 ± 0.02 eV
→ O[C@H]1C[C@@](O)(S)N1: barrier 2.74 ± 0.02 eV, energy change +1.03 ± 0.02 eV
→ CC(N)O.O=C=S: barrier 3.28 ± 0.02 eV, energy change -0.22 ± 0.02 eV

**CCC(C(N)=O)=C(C)C**
→ CCC(C(=N)O)=C(C)C: barrier 1.91 ± 0.03 eV, energy change +0.46 ± 0.03 eV
→ CCC=C(C)C.N=C=O: barrier 3.04 ± 0.03 eV, energy change +0.69 ± 0.03 eV
→ CCC1(C(C)C)OC1=N: barrier 3.05 ± 0.03 eV, energy change +1.44 ± 0.03 eV
→ CC1/C(=C(/N)O)C1(C)C: barrier 3.10 ± 0.03 eV, energy change +1.67 ± 0.03 eV
→ C=C(C)C(=C=O)CC.N: barrier 3.70 ± 0.03 eV, energy change +1.47 ± 0.03 eV